Calculated reaction energies (gas phase, no zero-point energy; relative to separate molecules; closed-shell steps only)

From BC(N)=C(Cl)Cl
- NC1BC1(Cl)Cl: reaction energy 104 ± 2 kJ/mol
- B=C(N)C(Cl)Cl: reaction energy 118 ± 2 kJ/mol
From C=C(N)C1=C(N)CC(N)CC1
- CC(=N)[C@H]1CC[C@H](N)CC1=N: reaction energy -10 ± 3 kJ/mol
From CC(=O)C(O)Cl.O=CN1CS1
- C/C(OC(O)N1CS1)=C(/O)Cl: reaction energy 22 ± 3 kJ/mol
- CC(=O)[C@H](Cl)O[C@H](O)N1CS1: reaction energy -19 ± 3 kJ/mol
From CC1=CN=C2SCCCC12
- CC1C=NC2=C1CCCS2: reaction energy 4 ± 3 kJ/mol
- CC1=C2CCCSC2N=C1: reaction energy -3 ± 3 kJ/mol
- CC1=CC2(CCCS2)N=C1: reaction energy 3 ± 3 kJ/mol
- CC12C=NC(=C1)SCCC2: reaction energy 128 ± 3 kJ/mol
- C[C@H]1C=N[C@]23SC[C@H]2C[C@H]13: reaction energy 111 ± 3 kJ/mol
- C[C@H]1C=N[C@]23SCC[C@H]2[C@H]13: reaction energy 68 ± 3 kJ/mol
From C=C(C)C/C=C/CCC
- CCC[C@H]1C[C@@]2(C)C[C@@H]12: reaction energy 49 ± 2 kJ/mol
- CCC[C@H]1C[C@]2(C)C[C@H]12: reaction energy 47 ± 2 kJ/mol
- C=C(C)/C=C/CCCC: reaction energy -15 ± 2 kJ/mol
- CCCC1=CCC1(C)C: reaction energy 17 ± 2 kJ/mol
From CC(F)C(F)=S.NC1=C2C(S)N2N1
- C[C@H](F)[C@@H](F)S[C@@]12C(N)=NN1[C@@H]2S: reaction energy -245 ± 4 kJ/mol